Easiest reactions found, calculated (gas phase, no zero-point energy; reactants and products apart; from a machine-learned potential, ±0.04 eV)

product, reaction energy, barrier (eV)

Start: C=CCC1CS1.Nc1nnc(N)[nH]1
C=CCC1CS1.Nc1nnc([NH3+])[n-]1	1.26	2.26
Nc1nnc(NCCCC2CS2)[nH]1	-0.80	2.64